Isomers, calculated energies in kcal/mol (gas phase, no zero-point energy; best shapes found; ±0.6 kcal/mol)

| isomer | energy |
|---|---|
| CC1CCP(=[B-](O)O)=[O+]1 | 0 |
| CC(=O)CCPB(O)O | 13 |
| CC1(O)CCP1B(O)O | 20 |
| C/C(O)=C\CPB(O)O | 25 |
| C=C(O)CCPB(O)O | 27 |
| CC1CC=[PH](B(O)O)O1 | 42 |

---

| isomer | energy |
|---|---|
| C/N=C(\N)PCN | 0 |
| CN/C(N)=P\CN | 1 |
| CN/C(N)=P/CN | 4 |
| CNC1(N)NCP1 | 13 |

---

| isomer | energy |
|---|---|
| [NH+]#C/C=C\C=O | 0 |
| N#C/C=C\C=[OH+] | 5 |
| N=C1C=CC1=[OH+] | 20 |
| N=C=C=CC=[OH+] | 33 |

---

| isomer | energy |
|---|---|
| C/C=C/C#CCN(C)N | 0 |
| C=CC=C=CCN(C)N | 2 |
| CCC=C=C=CN(C)N | 6 |
| CC=C=C=[C-]C[NH+](C)N | 63 |

---

| isomer | energy |
|---|---|
| CC(=O)CN(CF)CCS | 0 |
| C=C(CO)N(CF)CCS | 12 |
| C/C(COCCS)=N/CF | 16 |
| CC1(N(CF)CCS)CO1 | 21 |
| C=C(CO)[NH+](CF)CC[S-] | 58 |
| CC1(N(CF)CCS)[CH-][OH+]1 | 79 |

---

| isomer | energy |
|---|---|
| CC(=O)PCc1ccco1 | 0 |
| CC1=PCC2(CC=CO2)O1 | 4 |
| C/C(O)=P\Cc1ccco1 | 9 |

---

| isomer | energy |
|---|---|
| Fc1ccc(PC[SiH3])cc1 | 0 |
| FC1=CC/C(=P/C[SiH3])C=C1 | 27 |
| FC1=CCC2=CC1[SiH2]CP2 | 35 |
| F[C@]12C=C[C@@H](C=C1)PC[SiH2]2 | 72 |

---

| isomer | energy |
|---|---|
| OC1=NN=CCNC1 | 0 |
| C=NC/C=N/N=C\O | 8 |
| C=NC/C=N\N=C\O | 11 |
| OC1C=NCC=NN1 | 11 |
| O[C@@H]1CN2C[C@H]2N=N1 | 26 |
| N=NC1CN1CC=O | 34 |

---

| isomer | energy |
|---|---|
| C[C@@H]1C[C@H]2C[C@@H](CP1)C2 | 0 |
| CC(C)=PCC1CCC1 | 14 |
| C=C(C)PCC1CCC1 | 16 |

---

| isomer | energy |
|---|---|
| CB1C[C@@](C)(SN)[C@H](C)[SiH2]1 | 0 |
| C=CC(C)(CB(C)[SiH3])SN | 21 |
| C=CC1(C)C[BH-](C)[SiH2][S+]1N | 23 |